Isomers, calculated energies in kcal/mol (gas phase, no zero-point energy; best shapes found; from a machine-learned potential, ±0.6 kcal/mol)

O/N=C(\CCl)CC(F)F  0.0
[O-]/[NH+]=C(\CCl)CC(F)F  10.8
ON/C(=C\C(F)F)CCl  14.8
O=NC(CCl)CC(F)F  17.3

C/C=C(C)/C(Br)=C/N  0.0
C=C/C(C)=C(\Br)CN  7.8
C=C(Br)/C(C)=C\CN  10.6
CC1=CCC1(Br)CN  11.1
C/C=C(/C)C1(Br)CN1  18.9

CC1=C(C)C(C)COC1=N  0.0
C[C@@H]1CO[C@](C)(C#N)[C@H]1C  1.3
C=C1C(=N)[C@H](O)[C@@H](C)[C@@H]1C  7.7
C/C=C(/C)C(=N)O/C=C/C  23.0
CC(=C=N)[C@@H](C)[C@H](C)C=O  26.7
CC(=C=N)C(C)/C(C)=C\O  32.3

C/C(=C\F)CP1NCCO1  0.0
C[C@@H]1CP(OCC=N)[C@H]1F  20.3
CC1(CF)CP1OCC=N  22.3
C/C(=C\F)CPOCC=N  26.9

O=CC(F)CCC(=O)F  0.0
O=CC1CCC(F)(F)O1  0.5
O=C/C=C/CC(O)(F)F  3.8
O=C=CCCC(O)(F)F  5.9
O/C=C1\CCC(F)(F)O1  8.6
O=CC(O)CC=C(F)F  25.2
C=CC(F)(F)O/C=C\O  29.0

C=C(C)C1(O)C=NOC1  0.0
C=NOCC(=O)C(=C)C  8.6
C=C1C[C@@H]2NOC[C@]12O  15.3
C=C(C)[C@@]12CON[C@@H]1O2  21.7
C=C(C)C1(O)[C]NOC1  33.5

C=C/C(C)=N\O  0.0
C=C/C(C)=[NH+]\[O-]  8.9
CC1=NOC1C  10.1
C/C=C(/C)N=O  13.4

CCN1CNC(F)OC1=N  0.0
C[C@@H]1NCN[C@@H](F)OC1=N  4.6
C[C@@H]1N2CN[C@@H](F)O[C@]12N  24.0

C=C(SC=N)C(O)NC  0.0
C=C1SCNOC1NC  29.0
C=NOC(NC)C(C)=S  34.1
CN/C=C(\C)SCN=O  41.2

CC/C(=N/O)C(F)F  0.0
CC/C(=[NH+]/[O-])C(F)F  10.5
C/C=C(/NO)C(F)F  12.8
CCC(N=O)C(F)F  16.0